Lowest calculated barriers found (gas phase, electronic energies; relative to separate molecules; products apart, ions in contact; closed-shell steps only; machine-learned potential)

product, barrier, reaction energy (kJ/mol)

CC(C)Cl.NO
CC(C)ON.Cl	202 ± 2	7 ± 2
CC(C)[NH2+]O.[Cl-]	206 ± 2	-59 ± 2

---

C[C@@H](N)O[C@](C)(N)CC(N)=O
CC(N)(O)CC(N)=O.CC=N	211 ± 3	49 ± 3
C[C@@H](N)O[C@](C)(N)/C=C(/N)O	232 ± 3	76 ± 3
C[C@@H](N)O[C@](C)(N)/C=C(\[NH3+])[O-]	356 ± 3	167 ± 3
C.CC(N)O/C(N)=C/C(N)=O	368 ± 3	28 ± 3
CC(N)OC(C)(C)N.N=C=O	383 ± 3	73 ± 3

---

O=[O+][O-].OCCCCCl
OOOC(O)CCCCl	78 ± 9	-228 ± 3

---

C=[N+](C)[O-].C[Si](C)(C)CCCl
C=[N+](C)OCC[Si](C)(C)C.[Cl-]	131 ± 3	37 ± 3
CN(O)CC[Si](C)(C)CCCl	178 ± 3	-71 ± 3
CN(O)CC(Cl)C[Si](C)(C)C	187 ± 3	-92 ± 3
CN(CCCCl)O[Si](C)(C)C	203 ± 3	-198 ± 3
C=C.CN(CCl)O[Si](C)(C)C	209 ± 3	-91 ± 3

---

C=[O+][O-].ClCCOc1ccccc1
ClCCO[C@@]12C=CC=C[C@@H]1COO2	31 ± 4	-157 ± 4
ClCCO[C@@]12C=CC=C[C@@H]1OOC2	41 ± 4	-131 ± 4
C=O.Oc1ccccc1OCCCl	91 ± 4	-397 ± 4

---

N#CCCC(Cl)C(F)F
Cl.N#CC/C=C\C(F)F	284 ± 3	91 ± 3
Cl.N#CCCC=C(F)F	304 ± 3	90 ± 3
F.N#CCC/C(Cl)=C\F	305 ± 3	89 ± 3
C=C(Cl)C(F)F.C=C=N	309 ± 3	218 ± 3
F.N#CCC/C(Cl)=C/F	312 ± 3	87 ± 3
N=C=CCC(Cl)C(F)F	387 ± 3	110 ± 3
N=C1CCC1(Cl)C(F)F	418 ± 3	88 ± 3